Loss of hydrogen bromide, calculated (gas phase, no zero-point energy; products apart; closed-shell steps only)

barrier, reaction energy in kcal/mol
BrC1CCN1 | Br.C1=NCC1 | 22.1 ± 0.4 | +20.3 ± 0.4
CC(Br)SN | Br.C=CSN | 38.4 ± 0.3 | +21.5 ± 0.4
CC/C=C(\CBr)OC(=O)Cl | Br.C=C(/C=C\C)OC(=O)Cl | 45.4 ± 0.8 | +18.3 ± 0.7
O=C(Br)[C@@H]1O[C@@H]2ON2C1=S | Br.O=C=C1OC2ON2C1=S | 50.2 ± 0.7 | +29.3 ± 0.7
CC(S)CBr | Br.C=C(C)S | 60.7 ± 0.4 | +19.4 ± 0.4
NC=C=C(N)C(Cl)CBr | Br.C=C(Cl)C(N)=C=CN | 64.4 ± 0.7 | +20.8 ± 0.6